Easiest reactions found, calculated (electronic energies, gas phase; reactants and products apart)

{
 "reactant": "CC(C)(C=C=N)/C=C/Br",
 "reactions_ev": [
  {
   "product": "CC1(C)[C@@H](C#N)[C@H]1CBr",
   "barrier": 1.33,
   "reaction_energy": -1.05,
   "error": 0.03
  },
  {
   "product": "CC1(C)[C@H]2C(=N)[C@@H]1[C@@H]2Br",
   "barrier": 2.24,
   "reaction_energy": 0.74,
   "error": 0.09
  },
  {
   "product": "C#CN.C=C(C)/C=C/Br",
   "barrier": 2.84,
   "reaction_energy": 1.46,
   "error": 0.03
  },
  {
   "product": "C[C@]1(/C=C/Br)C[C@H]1C=N",
   "barrier": 2.85,
   "reaction_energy": -0.05,
   "error": 0.09
  },
  {
   "product": "CC(C)(/C=C/Br)CC#N",
   "barrier": 2.87,
   "reaction_energy": -1.18,
   "error": 0.03
  },
  {
   "product": "C#CBr.CC(C)=CC=N",
   "barrier": 3.33,
   "reaction_energy": 1.52,
   "error": 0.03
  }
 ]
}

{
 "reactant": "C#CC(N)=C=C.CC1(F)NC1=S",
 "reactions_ev": [
  {
   "product": "C=C1S[C@]2(C=C=C1N)N[C@@]2(C)F",
   "barrier": 0.74,
   "reaction_energy": -1.88,
   "error": 0.04,
   "type": "[4+2] cycloaddition"
  }
 ]
}

{
 "reactant": "OCCCNF",
 "reactions_ev": [
  {
   "product": "F.N=CCCO",
   "barrier": 2.09,
   "reaction_energy": -1.7,
   "error": 0.02,
   "type": "loss of hydrogen fluoride"
  },
  {
   "product": "OCCNCF",
   "barrier": 2.91,
   "reaction_energy": -1.93,
   "error": 0.02
  },
  {
   "product": "F.NCC[C]O",
   "barrier": 2.92,
   "reaction_energy": 0.37,
   "error": 0.09,
   "type": "loss of hydrogen fluoride"
  },
  {
   "product": "C=CCNF.O",
   "barrier": 3.04,
   "reaction_energy": 0.56,
   "error": 0.02,
   "type": "loss of water"
  },
  {
   "product": "C=O.CCNF",
   "barrier": 4.06,
   "reaction_energy": 0.8,
   "error": 0.02,
   "type": "loss of formaldehyde"
  }
 ]
}

{
 "reactant": "CC1(CSF)CC1=O",
 "reactions_ev": [
  {
   "product": "C=C(O)C(=C)CSF",
   "barrier": 1.81,
   "reaction_energy": -0.55,
   "error": 0.03
  },
  {
   "product": "C=C(CSF)C(C)=O",
   "barrier": 2.16,
   "reaction_energy": -1.14,
   "error": 0.09
  },
  {
   "product": "CC1(C=S)CC1=O.F",
   "barrier": 2.3,
   "reaction_energy": -0.14,
   "error": 0.02,
   "type": "loss of hydrogen fluoride"
  }
 ]
}

{
 "reactant": "N/C(O)=C(\\Cl)CO",
 "reactions_ev": [
  {
   "product": "C=C(Cl)C(N)=O.O",
   "barrier": 1.02,
   "reaction_energy": -0.36,
   "error": 0.02,
   "type": "loss of water"
  },
  {
   "product": "NC(=O)C(Cl)CO",
   "barrier": 1.63,
   "reaction_energy": -0.96,
   "error": 0.02,
   "type": "[1,3] hydrogen shift"
  },
  {
   "product": "[NH3+]/C([O-])=C(\\Cl)CO",
   "barrier": 1.83,
   "reaction_energy": 1.01,
   "error": 0.02,
   "type": "[1,3] hydrogen shift"
  },
  {
   "product": "N/C(O)=C(\\Cl)C=O.[H][H]",
   "barrier": 3.37,
   "reaction_energy": 0.4,
   "error": 0.02,
   "type": "loss of hydrogen"
  }
 ]
}

{
 "reactant": "CCSC1=NS1",
 "reactions_ev": [
  {
   "product": "CCSN=C=S",
   "barrier": 0.99,
   "reaction_energy": -1.19,
   "error": 0.09
  },
  {
   "product": "CC[S+]=C=N[S-]",
   "barrier": 1.04,
   "reaction_energy": -0.33,
   "error": 0.02,
   "type": "ring opening"
  },
  {
   "product": "CC=S.N#CS",
   "barrier": 1.45,
   "reaction_energy": -0.33,
   "error": 0.02
  },
  {
   "product": "S=C1NCCS1",
   "barrier": 1.68,
   "reaction_energy": -2.01,
   "error": 0.02
  },
  {
   "product": "C=C.S=C1NS1",
   "barrier": 1.99,
   "reaction_energy": 1.07,
   "error": 0.02,
   "type": "loss of ethylene"
  },
  {
   "product": "CCN=C1SS1",
   "barrier": 2.68,
   "reaction_energy": -0.7,
   "error": 0.09
  }
 ]
}